Isomers, calculated energies in kJ/mol (gas phase, electronic energies; best shapes found; ±3 kJ/mol)

isomer,energy
C[C@@H]1O[C@@]2(N)O[C@@H]1CS2,0
C[C@H](O)[C@H]1CSC=NO1,159
C[C@@H]1OC=NO[C@@H]1CS,175
C[C@@H]1O[C@H]2NO[C@@H]1CS2,193
C[C@H]1C=CS[C@H](NO)O1,203
C=C[C@H]1CS[C@@H](O)NO1,227